[R]COC(C)=O with methanethiol (addition): calculated barriers for 5 substituents R (electronic energies, gas phase; relative to separate molecules; closed-shell steps only; lowest routes found; from a machine-learned potential)

R = ethyl: CCCOC(C)=O.CS → CCCOC(C)OSC

barrier, eV
CCCOC(C)=O.CS → CCCOC(C)OSC: 3.74 ± 0.09
COCCOC(C)=O.CS → COCCOC(C)OSC: 3.80 ± 0.09
CC(=O)OCCC(=O)O.CS → CSOC(C)OCCC(=O)O: 4.28 ± 0.03
CC(=O)OCCN.CS → CSOC(C)OCCN: 4.29 ± 0.03
CC(=O)OCC(F)(F)F.CS → CSOC(C)OCC(F)(F)F: 4.29 ± 0.03